Computed barriers and reaction energies (gas phase, no zero-point energy; reactants and products apart; ±0.9 kcal/mol)

C[C@H](N)[C@@H:3]([OH:4])[Br:5].O[CH:1]=C=C=[CH:2]F>>CC(N)[CH:3]=[O:4].O[CH:1](C#C[CH2:2]F)[Br:5]
broken C3–Br5, O4–H6; formed C1–Br5, C2–H6
Ea = 44.6 kcal/mol, energy change -8.0 kcal/mol

C[C@H](N)[C@H](Br)[OH:3].OC=[C:1]=[C:2]=CF>>C[C@H](N)[C@H](Br)[O:3][C:2](=C\F)/[CH:1]=C/O
broken O3–H4; formed C1–H4, C2–O3
Ea = 51.1 kcal/mol, energy change -37.1 kcal/mol

---

C[NH:3]c1nco[c:4]1Br.FCPO[CH:2]=[O:1]>>C/[N:3]=C1\N=CO[C@:4]1(Br)[C@H:2](OPCF)[OH:1]
broken N3–H5; formed O1–H5, C2–C4
Ea = 13.1 kcal/mol, energy change -9.7 kcal/mol

CNc1n[cH:2]o[c:3]1Br.O=CO[PH:1]CF>>CNC1=N[CH2:2]O[C:3]1(Br)[P:1](CF)OC=O
broken P1–H4; formed P1–C3, H4–C2
Ea = 33.0 kcal/mol, energy change -26.1 kcal/mol

CNc1n[cH:2]o[c:3]1Br.O=CO[PH:1]CF>>CNC1=N[C@H:2]([P:1](CF)OC=O)O[C@H:3]1Br
broken P1–H4; formed P1–C2, H4–C3
Ea = 34.5 kcal/mol, energy change -26.8 kcal/mol

CN[c:2]1nco[c:3]1Br.O=CO[PH:1]CF>>CN[C@:2]1([P:1](CF)OC=O)N=CO[C@@H:3]1Br
broken P1–H4; formed P1–C2, H4–C3
Ea = 36.6 kcal/mol, energy change -12.4 kcal/mol

---

C[C:1]#CSC1=[CH:2][CH:3]1C>>C[C:1]1=[CH:2]/C(=[CH:3]/C)S[C]1
broken C2–C3; formed C1–C2
Ea = 37.7 kcal/mol, energy change -35.0 kcal/mol

C[C:1]#C[S:2][C:3]1=[CH:4][CH:5]1C>>C[C:1](=C=[S:2])[CH:5](C)[C:3]#[CH:4]
broken S2–C3, C4–C5; formed C1–C5
Ea = 41.6 kcal/mol, energy change -29.4 kcal/mol

C[C:1]#CSC1=C[CH:2]1C>>C/[CH:1]=[C-]/[S+]=C1C=[C:2]/1C
broken C2–H3; formed C1–H3
Ea = 44.6 kcal/mol, energy change 34.2 kcal/mol

CC#[C:1][S:2]C1=C[CH:3]1C>>CC#[CH:1].C[C:3]1=CC1=[S:2]
broken C1–S2, C3–H4; formed C1–H4
Ea = 63.5 kcal/mol, energy change 7.0 kcal/mol